Isomers, calculated energies in kJ/mol (electronic energies, gas phase; best shapes found; ±2 kJ/mol)

isomer,energy
CC1CCC=CN1C,0
C/C=C/CC/C=N/C,57
C/C=C\CC/C=N/C,61
C=CCCC/C=N/C,67
C=CCC/C=C\NC,86
C=CCN(C)C(=C)C,92

isomer,energy
C=C1OCOC1F,0
CC(F)=C1OCO1,114
FC1CC12OCO2,180

isomer,energy
NNC(=O)O,0
NN=C(O)O,59
N=C(O)ON,146
OC1(O)NN1,163

isomer,energy
CC[C@]1(C)S[C@@H]1O,0
C/C(=C/O)C(C)S,8
C/C=C(/C)C(O)S,21
CC[C@]1(C)O[C@@H]1S,60